Loss of hydrogen fluoride: 8 computed examples (gas phase, electronic energies; closed-shell steps only; machine-learned potential, ±3 kJ/mol)

(barrier; kJ/mol)
FCCOCCCl>>C=COCCCl.F  276
CCC(F)=C=CCN>>CCC#C/C=C\N.F  275
OCN1NC1(O)F>>F.O=C1NN1CO  196
C[C@@H]1[C@H](F)CCC1(C)C>>CC1C=CCC1(C)C.F  251
CC(N)(C=S)C(F)=S>>CC1(C=S)NC1=S.F  229
C[C@@]1(F)OC[C@H](F)O1>>C=C1OCC(F)O1.F  225
C=NSC(F)(CC)ON=S>>C=NS/C(=C\C)ON=S.F  269
COC(C)CC(F)=C=CO>>COC(C)CC#CC=O.F  154